[1,2] hydrogen shift, calculated (gas phase, no zero-point energy; closed-shell steps only)

barrier in kJ/mol
- CC(C)C#COCN=O → CC(C)=C[C]OCN=O: 276 ± 3
- C/N=N/C(O)(F)F → C=[NH+][N-]C(O)(F)F: 269 ± 2
- CCSC(=O)C(=O)CNN → CCSC(=O)/C([O-])=C/[NH2+]N: 260 ± 3
- CS[C@@H](C)[C@@H](N)N(C)O → CSC(C)C(N)[NH+](C)[O-]: 199 ± 3
- [CH+]1CCCC1C1CCC1 → C1CC[C+](C2CCC2)C1: 42 ± 2
- FC1=N[C]CC1 → FC1=NC=CC1: 63 ± 9
- S=NC1COCS1 → [S-]/[NH+]=C1/COCS1: 157 ± 9
- C/C=C/C(N)=C/S → C/C=C/C(=[NH2+])C[S-]: 152 ± 2
- C=C1[C@@H]2[C@H](F)N12 → C=C1[C-]2C(F)[NH+]12: 257 ± 2
- O=C1C=NN=C1F → O=C1[C]NN=C1F: 320 ± 2
- CC1([SiH3])C=COC1 → CC1([SiH3])C[C]OC1: 276 ± 2
- COC1(N)CN1C → COC1(N)[CH-][NH+]1C: 266 ± 2